Substituent effects on [R]CO with silane, computed (electronic energies, gas phase; relative to separate molecules; closed-shell steps only; lowest routes found)

R = cyclopropyl: OCC1CC1.[SiH4] → CC1CC1.O[SiH3]

barrier, kcal/mol
COCO.[SiH4] → COC.O[SiH3]: 61.8 ± 0.4
CCCO.[SiH4] → CCC.O[SiH3]: 66.8 ± 0.4
OCC1CC1.[SiH4] → CC1CC1.O[SiH3]: 67.5 ± 0.4
CO.[SiH4] → C.O[SiH3]: 67.6 ± 0.2
OCc1ccncc1.[SiH4] → Cc1ccncc1.O[SiH3]: 68.1 ± 0.7
COCCO.[SiH4] → CCOC.O[SiH3]: 70.0 ± 0.4
OCC(F)(F)F.[SiH4] → CC(F)(F)F.O[SiH3]: 71.9 ± 0.5